Computed reactions and their energies (electronic energies, gas phase; reactants and products apart; closed-shell steps only; ±0.8 kcal/mol)

O=C1[C@@H]2CCOC2=N[NH:3][C@@H:2]1[NH2:1]>>O=C1C2CCOC2=N[N:3]=[CH:2]1.[NH3:1]
broken N1–C2, N3–H4; formed N1–H4
ΔE 16.3 kcal/mol

O=C1[C@H]2CCOC2=N[NH:3][C@H:2]1[NH2:1]>>O=C(C1CCO/C1=N/[NH2:3])[CH:2]=[NH:1]
broken N1–H4, C2–N3; formed N3–H4
ΔE 13.7 kcal/mol

O=C1[C@@H]2CCO[C:4]2=N[NH:3][C@@H:2]1[NH2:1]>>O=C([C@@H]1CCO[C@H:4]1N=[NH:3])[CH:2]=[NH:1]
broken N1–H5, C2–N3; formed C4–H5
ΔE 24.7 kcal/mol

C1C[C@@H]2C(=NN[C@H:2]([NH2:1])[C:3]2=[O:4])O1>>C1CC([C:3][OH:4])/C(=N\N[CH:2]=[NH:1])O1
broken N1–H5, C2–C3; formed O4–H5
ΔE 64.7 kcal/mol

O=[C:1]1[C@@H](Cl)[C@@H:2]1F.O=[C:3]1[O:4][C:5]1=C=S>>O=[C:1]1[C@@H](Cl)[C@H:2](F)[C:5]1=C=S.O=[C:3]=[O:4]
broken C1–C2, C3–C5, O4–C5; formed C1–C5, C2–C5
ΔE -111.7 kcal/mol

F[C@@H]1C(=[O:1])[C@H:2]1Cl.O=C1O[C:3]1=[C:4]=S>>O=C1O[C@:3]1([O:1]C1=[C:2](Cl)[C@@H]1F)[CH:4]=S
broken C2–H5; formed O1–C3, H5–C4
ΔE -24.9 kcal/mol

C/C=C(\F)[O:1][C:2](N)(SC)[NH2:3]>>C/C=C(\F)[OH:1].CS[C:2](N)=[NH:3]
broken O1–C2, N3–H4; formed O1–H4
ΔE 5.4 kcal/mol

C#C/N=C(\F)[C:1]1([Cl:2])CC[NH:3]1>>C#C/N=C(\F)[C:1]1=[N:3]CC1.[ClH:2]
broken C1–Cl2, N3–H4; formed Cl2–H4
ΔE 14.4 kcal/mol

F/C(=N\C#[CH:1])[C:2]1([Cl:3])CCN1>>F/C(N=C=[CH:1][Cl:3])=[C:2]1\CCN1
broken C2–Cl3; formed C1–Cl3
ΔE 1.7 kcal/mol